Calculated relative energies of isomers, kcal/mol (gas phase, electronic energies; best shapes found; from a machine-learned potential)

| isomer | energy |
|---|---|
| BC=C=O | 0.0 |
| OC1=CB1 | 18.8 ± 0.3 |
| BOC#C | 22.6 ± 0.3 |
| B=CC=O | 30.8 ± 0.3 |
| BC#CO | 37.0 ± 0.3 |

| isomer | energy |
|---|---|
| CN=C=NC#CC(=O)F | 0.0 |
| C=N/C=N/C#CC(=O)F | 4.9 ± 0.6 |
| N=C1CC(C(=O)F)=C=N1 | 18.1 ± 2.1 |
| O=C(F)C#CNC1=NC1 | 21.6 ± 0.6 |
| O=C(F)C#C/N=C1\CN1 | 22.1 ± 0.6 |
| O=C=C=C(F)/N=C1\CN1 | 25.9 ± 0.6 |
| O=C(F)C=C=NC1=CN1 | 42.4 ± 0.6 |
| FC1=C=C=NC2(CN2)O1 | 63.5 ± 0.6 |